Isomers, calculated energies in kcal/mol (electronic energies, gas phase; best shapes found)

isomer,energy
CCC[Si](C)(C)S,0
CC[Si](C)(S)CC,3 ± 1
CC[Si](C)(C)CS,20 ± 1

isomer,energy
C#CCC=C=O,0
C#COC=C=C,42 ± 1
C=C1C=[C-][O+]=C1,45 ± 2
C#C/C=[O+]\[C-]=C,74 ± 2

isomer,energy
C/C=C(/C)BC(C)C,0
C/C=C/CBC(C)C,3 ± 1
CC(C)B1[C@H](C)[C@H]1C,15 ± 1
BC(C)(C=C)C(C)C,16 ± 1

isomer,energy
CCC(/C=C/OC)=C\CF,0
CCC(/C=C\OC)=C/CF,2 ± 1
CCC(=C/COC)/C=C/F,5 ± 1

isomer,energy
NC(=O)C(O)CN=O,0
N/C(O)=C(\O)CN=O,23 ± 2
N/C([O-])=C(\O)C[NH+]=O,24 ± 2

isomer,energy
CCC(=S)/C=C/C(S)=N/N,0
CC(C=S)/C=C/C(S)=N/N,8 ± 1
C/C=C(S)/C=C\C(S)=N\N,9 ± 1
C[C@H]1C(=S)[C@H]1CC(=S)NN,17 ± 1
C/C=C1/SC1/C=C(/S)NN,26 ± 1
C[C@@H]1[C@@H]2[C@@H](C(=S)NN)[C@@]21S,28 ± 1
C[C@@H]1[C@@H]2[C@@H](/C(S)=N/N)[C@@]21S,34 ± 1
C[C@H]1C(=S)[C@H]1/C=C(/S)NN,35 ± 1